Computed reactions and their energies (electronic energies, gas phase; relative to separate molecules; closed-shell steps only; machine-learned potential, ±0.6 kcal/mol)

From C=C(N)N1CP1.C=C(O)C(=O)S

| product | reaction energy (kcal/mol) |
|---|---|
| CC(O)(CC(=N)N1CP1)C(=O)S | -29.9 |

From NC=C=C=C=S.N[C@H]1[C@H]2CS[C@@H]12

| product | reaction energy (kcal/mol) |
|---|---|
| N[C@H](C#CC=S)[C@]12CS[C@H]1[C@H]2N | -28.2 |

From O=C1NCCN(S)C1Cl

| product | reaction energy (kcal/mol) |
|---|---|
| OC1=NCCN(S)C1Cl | 9.6 |
| NCCN1SC(=O)C1Cl | 26.7 |
| O[C@]12NCCN(S1)[C@@H]2Cl | 31.3 |
| [O-]C1=NCC[NH+](S)C1Cl | 58.6 |
| OC1=C(Cl)N(S)CCN1 | 27.2 |
| C=CN(S)C(Cl)C(=N)O | 24.8 |
| N=CCN(S)C(Cl)C=O | 34.6 |
| O=C=NCCN(S)CCl | 9.6 |
| C=NC(=O)C(Cl)N(C)S | 30.0 |